[1,3] hydrogen shift: 10 computed examples (gas phase, electronic energies; closed-shell steps only)

(barrier; kcal/mol)
- CC(=O)O[C@@H]1C(=O)NC(=O)[C@@H]1B(O)O → CC(=O)O[C@@H]1C(=O)N=C(O)[C@@H]1B(O)O: 55.4 ± 1.0
- N#C[C@@H]1C(=O)NC(=O)[C@@H]1CN → N#C[C@@H]1C(=O)N=C(O)[C@@H]1CN: 54.4 ± 0.8
- N[C@@H]1C(=O)NC(=O)[C@H]1CCl → N[C@@H]1C(O)=NC(=O)[C@H]1CCl: 57.5 ± 0.7
- C#CC[C@@H]1C(=O)NC(=O)[C@H]1CN → C#CC[C@@H]1C(O)=NC(=O)[C@H]1CN: 55.0 ± 0.8
- CC(=S)SC(O)Br → C=C(S)SC(O)Br: 62.5 ± 0.5
- CC#CC(=C=NO)CCl → CC#C/C(=C/N=O)CCl: 57.6 ± 0.6
- CC1(C)CC1C(N)=S → CC1(C)CC1C(=N)S: 38.4 ± 0.6
- O=C1NC(=O)[C@@H](c2ccc(C(F)(F)F)cc2)[C@H]1Br → O=C1N=C(O)[C@H](Br)[C@@H]1c1ccc(C(F)(F)F)cc1: 55.1 ± 1.3
- O=C1NC(=O)[C@@H](O)[C@H]1[C@@H]1CO1 → O=C1N=C(O)[C@@H](O)[C@H]1[C@@H]1CO1: 59.6 ± 0.8
- C=C(CCC)NP → CC/C=C(/C)NP: 73.0 ± 0.5